Computed reactions, easiest found (gas phase, no zero-point energy; reactants and products apart)

reactant: C/C(BO)=C/N.COC(C)P
product: CO[C@@H](C)P[C@H](N)[C@H](C)BO
barrier: 182 ± 3 kJ/mol
reaction energy: -52 ± 3 kJ/mol

reactant: C/C(BO)=C/N.COC(C)P
product: CO[C@@H](C)P[C@@H](N)[C@@H](C)BO
barrier: 228 ± 3 kJ/mol
reaction energy: -52 ± 3 kJ/mol

reactant: C/C(BO)=C/N.COC(C)P
product: CO[C@@H](N)[C@@](C)(BO)[C@H](C)P
barrier: 308 ± 9 kJ/mol
reaction energy: -66 ± 3 kJ/mol

reactant: NC(F)=C=C=O.[C]1C=NC=C=N1
product: N=C(F)C(=C=O)C1C=NC=C=N1
barrier: 39 ± 4 kJ/mol
reaction energy: -186 ± 4 kJ/mol

reactant: NC(F)=C=C=O.[C]1C=NC=C=N1
product: N=C(F)C(=C=O)C1C=N[C]C=N1
barrier: 82 ± 4 kJ/mol
reaction energy: -168 ± 4 kJ/mol

reactant: C=C1C[C@@H](N)[C@H](O)C1
product: C=C(C)CC(N)C=O
barrier: 209 ± 2 kJ/mol
reaction energy: +35 ± 2 kJ/mol

reactant: C=C1C[C@@H](N)[C@H](O)C1
product: C=C(C)CC(O)C=N
barrier: 236 ± 2 kJ/mol
reaction energy: +57 ± 2 kJ/mol

reactant: C=C1C[C@@H](N)[C@H](O)C1
product: C=C1C=CC(N)C1.O
barrier: 298 ± 2 kJ/mol
reaction energy: +43 ± 2 kJ/mol

reactant: C=C1C[C@@H](N)[C@H](O)C1
product: C=C1CC=C(N)C1.O
barrier: 311 ± 2 kJ/mol
reaction energy: +35 ± 2 kJ/mol

reactant: C=C1C[C@@H](N)[C@H](O)C1
product: C=C1C[C-](O)C([NH3+])C1
barrier: 311 ± 2 kJ/mol
reaction energy: +300 ± 2 kJ/mol

reactant: C=C1C[C@@H](N)[C@H](O)C1
product: C[C@@]12C[C@@H](O)[C@]1(N)C2
barrier: 315 ± 2 kJ/mol
reaction energy: +102 ± 2 kJ/mol

reactant: C=C1C[C@@H](N)[C@H](O)C1
product: C=C(C)C/C(O)=C/N
barrier: 323 ± 9 kJ/mol
reaction energy: +36 ± 2 kJ/mol

reactant: C=C1C[C@@H](N)[C@H](O)C1
product: C=C(CC=O)CCN
barrier: 375 ± 2 kJ/mol
reaction energy: +42 ± 2 kJ/mol